Lowest calculated barriers found (electronic energies, gas phase; reactants and products apart; closed-shell steps only)

From CC/C=C(\C)C(N)(CC)SC

| product | barrier (kJ/mol) | reaction energy (kJ/mol) |
|---|---|---|
| CC/C=C(\C)C(=N)CC.CS | 185 ± 3 | 69 ± 3 |
| C/C=C(SC)/C(C)=C/CC.N | 319 ± 3 | 55 ± 3 |
| CC[C@@H]1S[C@@](N)(CC)C1(C)C | 362 ± 9 | -42 ± 3 |
| C/C=C\CC.CCC(=N)SC | 418 ± 3 | 63 ± 3 |

---

From C=C(O)OC(=S)S

| product | barrier (kJ/mol) | reaction energy (kJ/mol) |
|---|---|---|
| C=C=O.O=C(S)S | 86 ± 2 | 12 ± 2 |
| CC(=O)O.S=C=S | 95 ± 2 | -152 ± 2 |
| C=C(O)O.S=C=S | 170 ± 2 | -40 ± 2 |
| O=C(O)CC(=S)S | 180 ± 2 | -117 ± 2 |
| C=C=O.OC(=S)S | 218 ± 2 | 27 ± 2 |

---

From OCC1CCN1C[SiH3]

| product | barrier (kJ/mol) | reaction energy (kJ/mol) |
|---|---|---|
| CC1CCN1C[SiH2]O | 301 ± 2 | -174 ± 2 |
| C=CC(CO)NC[SiH3] | 335 ± 9 | -10 ± 2 |
| C=O.[SiH3]CN1CCC1 | 414 ± 2 | 105 ± 2 |

---

From C=Cc1ccno1.ONCOP

| product | barrier (kJ/mol) | reaction energy (kJ/mol) |
|---|---|---|
| ONCOPCCc1ccno1 | 114 ± 4 | -104 ± 4 |
| CC(POCNO)c1ccno1 | 121 ± 4 | -116 ± 4 |

---

From CC/C([O-])=C/C(=O)CC=O

| product | barrier (kJ/mol) | reaction energy (kJ/mol) |
|---|---|---|
| C=C([O-])C(C=O)C(=O)CC | 177 ± 2 | 77 ± 2 |
| CC/C([O-])=C/C(=O)/C=C/O | 323 ± 2 | 47 ± 2 |

---

From CC(=O)N(C)SN

| product | barrier (kJ/mol) | reaction energy (kJ/mol) |
|---|---|---|
| C/N=C(\C)OSN | 179 ± 2 | 77 ± 2 |
| CNC(C)=O.N=S | 250 ± 2 | 142 ± 9 |
| C=NC(C)=O.NS | 280 ± 2 | 118 ± 2 |
| C=C(O)N(C)SN | 289 ± 2 | 96 ± 2 |
| CO/C(C)=N/SN | 292 ± 2 | 66 ± 2 |
| C=C=O.CNSN | 309 ± 2 | 173 ± 2 |

---

From CCC1(N)NOCP1C

| product | barrier (kJ/mol) | reaction energy (kJ/mol) |
|---|---|---|
| CCC1=NOCP1C.N | 222 ± 3 | 1 ± 3 |
| CCC(=N)P(C)CON | 260 ± 3 | 56 ± 3 |
| CC.CP1CON=C1N | 411 ± 3 | 16 ± 3 |

---

From CC(Cl)/C(C=O)=C/CN

| product | barrier (kJ/mol) | reaction energy (kJ/mol) |
|---|---|---|
| CC(Cl)C(/C=C/N)=C/O | 126 ± 3 | -2 ± 3 |
| C[C@@H](Cl)C1=CCN[C@H]1O | 127 ± 3 | -35 ± 3 |
| C[C@@H](Cl)/C(=C/O)[C@H]1CN1 | 145 ± 3 | 51 ± 3 |
| C[C@@H](Cl)C1=CO[C@@H]1CN | 214 ± 3 | 89 ± 3 |
| CC(Cl)/C(=[C-]/C[NH3+])C=O | 257 ± 3 | 245 ± 3 |

---

From C#CC(=O)F.C/N=C(\C)NS

| product | barrier (kJ/mol) | reaction energy (kJ/mol) |
|---|---|---|
| C=NC(C)(/C=C/C(=O)F)NS | 135 ± 3 | -149 ± 3 |
| C#CC(O)(F)N(C)C(=C)NS | 150 ± 3 | 16 ± 3 |
| C#C[C@@](O)(F)[C@@](C)(N=C)NS | 197 ± 3 | -3 ± 3 |

---

From CC(P)Br.CC1N=C1CBr

| product | barrier (kJ/mol) | reaction energy (kJ/mol) |
|---|---|---|
| C[C@@H](Br)P[C@@]1(CBr)N[C@@H]1C | 116 ± 3 | -130 ± 3 |
| C[C@@H]1[C@H](CBr)N1P[C@@H](C)Br | 195 ± 3 | -155 ± 3 |

---

From N#CC(=O)C1=N[C@@H]2N[C@]12F

| product | barrier (kJ/mol) | reaction energy (kJ/mol) |
|---|---|---|
| N#CC(=O)c1nc[nH]c1F | 113 ± 9 | -323 ± 3 |
| N#CC(=O)C(=N)C1(F)C=N1 | 189 ± 9 | -95 ± 3 |

---

From N#CC(N)(CO)C(=O)NCS

| product | barrier (kJ/mol) | reaction energy (kJ/mol) |
|---|---|---|
| C=O.N#C/C(N)=C(/O)NCS | 174 ± 3 | 155 ± 3 |
| C=S.N#CC(N)(CO)C(=N)O | 176 ± 3 | 171 ± 3 |
| C=O.N=C=C(N)C(=O)NCS | 226 ± 3 | 189 ± 3 |
| C=S.N#CC(N)(CO)C(N)=O | 231 ± 3 | 100 ± 3 |
| C=NC(=O)C(N)(C#N)CO.S | 252 ± 3 | 138 ± 3 |
| N=C=C(N)CO.O=C=NCS | 273 ± 3 | 211 ± 3 |